[R]CC(=O)Cl with furan (addition): computed barriers for 6 substituents R (gas phase, no zero-point energy; relative to separate molecules; closed-shell steps only; lowest routes found; from a machine-learned potential, ±3 kJ/mol)

R = trifluoromethyl: O=C(Cl)CC(F)(F)F.c1ccoc1 → O=C(Cl)[C@@H]([C@@H]1C=CCO1)C(F)(F)F

barrier relative to R = H, reaction energy (kJ/mol)
- dimethylphosphino  1  -8
- silyl  -15  -9
- ethyl  -6  -15
- H  0  -12
- trifluoromethoxy  -19  -22
- trifluoromethyl  -15  -9
(R = H: 236 kJ/mol)